Loss of isocyanic acid, calculated barrier and reaction energy (gas phase, electronic energies; products apart; closed-shell steps only; from a machine-learned potential, ±0.7 kcal/mol)

(barrier, reaction energy; kcal/mol)
- C#CC(CC)C(N)=O → C=C=CCC.N=C=O: 58.5, 16.3
- CC(Cl)(N=C=O)/C(Br)=N\O → C/C(Cl)=C(\Br)N=O.N=C=O: 51.8, 24.4
- NC(=O)OC(=S)Br → N=C=O.O=C(S)Br: 16.7, -0.3
- C#CC(CC)C(N)=O → C#CCCC.N=C=O: 87.9, 16.9
- C/C=C(\N=C=O)C(C)N → CC=C=C(C)N.N=C=O: 88.4, 32.2
- NC(=O)C1C=CCCC1 → C1=CCCCC1.N=C=O: 59.8, 15.9
- NC(=O)[C@H]1C=CCC[C@H]1C(F)F → FC(F)C1C=CCCC1.N=C=O: 61.3, 16.3
- NC(=O)[C@H]1C=CCC[C@@H]1O → N=C=O.OC1C=CCCC1: 64.5, 20.4
- C=C(OC(N)=O)C(N)NSC → C=C(O)C(N)NSC.N=C=O: 53.2, 16.3
- NC(=O)[C@H]1C=CCC[C@H]1CO → N=C=O.OCC1CC=CCC1: 93.6, 21.1